Computed reactant, transition state and product (gas phase, electronic energies; from a machine-learned potential, ±0.03 eV)

CC[C@@H]1OC(=S)[C@@]1(C)Cl → CC/C=C(\C)Cl.O=C=S (retro-[2+2] cycloaddition)

Reactant (Å):
C -2.11 1.37 -0.57
C -0.69 0.82 -0.68
C -0.54 -0.48 0.06
O -0.64 -0.28 1.52
C 0.57 -0.85 1.75
S 1.35 -1.08 3.12
C 0.85 -1.10 0.27
C 2.07 -0.41 -0.28
Cl 0.90 -2.83 -0.12
H -2.20 2.32 -1.09
H -2.37 1.53 0.48
H -2.83 0.68 -1.00
H 0.03 1.54 -0.29
H -0.44 0.63 -1.73
H -1.29 -1.22 -0.24
H 2.11 -0.51 -1.36
H 2.96 -0.86 0.15
H 2.06 0.65 -0.02

Transition state (Å), 1.71 eV above it:
C -2.11 1.29 -0.60
C -0.69 0.80 -0.81
C -0.46 -0.56 -0.29
O -0.69 -0.07 1.90
C 0.39 -0.67 1.84
S 1.51 -1.15 2.93
C 0.79 -1.05 0.21
C 2.08 -0.39 -0.20
Cl 0.90 -2.81 0.05
H -2.25 2.27 -1.05
H -2.32 1.37 0.47
H -2.83 0.61 -1.04
H 0.04 1.49 -0.40
H -0.47 0.73 -1.89
H -1.29 -1.25 -0.29
H 2.30 -0.58 -1.25
H 2.88 -0.80 0.42
H 2.03 0.69 -0.02

Product (Å), at -0.79 eV:
C -2.10 1.17 -0.49
C -0.68 0.80 -0.88
C -0.40 -0.66 -0.61
O -0.79 0.43 2.65
C 0.16 -0.18 2.89
S 1.44 -1.01 3.24
C 0.81 -1.19 -0.46
C 2.13 -0.49 -0.53
Cl 0.95 -2.90 -0.17
H -2.29 2.23 -0.69
H -2.28 0.99 0.57
H -2.82 0.59 -1.06
H 0.03 1.42 -0.33
H -0.52 1.01 -1.94
H -1.25 -1.32 -0.55
H 2.73 -0.91 -1.35
H 2.69 -0.64 0.39
H 2.00 0.57 -0.71

Changing bonds at start, saddle and product (Å; atoms numbered as listed): C3-O4 1.48, 2.25, 3.46; C5-C7 1.52, 1.72, 3.56